Lowest calculated barriers found (gas phase, no zero-point energy; from a machine-learned potential, ±3 kJ/mol)

**C=C1ON(C)C=CC1=N**

| product | barrier (kJ/mol) | reaction energy (kJ/mol) |
|---|---|---|
| C=N/C=C\C(=N)C(C)=O | 137 | -148 |